Calculated barriers (gas phase, electronic energies; relative to separate molecules; machine-learned potential, ±3 kJ/mol)

Start: C=NC(=S)Cl.FC1=NCSC1

| product | barrier (kJ/mol) | kind |
|---|---|---|
| FC12CSCN1CN=C(Cl)S2 | 25 | [4+2] cycloaddition |
| C=C(F)/N=C\SS/C(Cl)=N\C | 154 |  |
| C=N[C@](S)(Cl)[C@]1(F)CSC=N1 | 163 | addition |
| F[C@]12CSCN1[C@@H]2/N=C(\S)Cl | 203 |  |